Computed reactions and their energies (gas phase, no zero-point energy; relative to separate molecules; machine-learned potential, ±3 kJ/mol)

reactant: C1COC[NH:3]C1.N[C:2](S)=[NH:1]
product: N[C:2](S)([NH2:1])[N:3]1CCCOC1
bonds: broken N3–H4; formed N1–H4, C2–N3
reaction energy: -20 kJ/mol